Calculated reactions (electronic energies, gas phase)

C[C:3]1([NH:2][CH3:1])CO[CH:4]=C1F → C[C:3]1=C(F)[CH2:4]OC1.[CH2:1]=[NH:2] (fragmentation): broken C1–H5, N2–C3; formed C4–H5; Ea = 220 ± 3 kJ/mol

C[NH:1][C:2]1(C)C(F)=C[O:4][CH2:3]1 → C[NH:1][CH2:3]/[C:2](C)=C(/F)C=[O:4] (rearrangement): broken N1–C2, C3–O4; formed N1–C3; Ea = 229 ± 3 kJ/mol

CC1([NH:1]C)CO[CH:2]=[C:3]1F → C[C@]12CO[C@H:2]([N:1]1C)[C@H:3]2F (rearrangement): broken N1–H4; formed N1–C2, C3–H4; Ea = 307 ± 9 kJ/mol

CC1([NH:1]C)CO[CH:2]=[C:3]1F → C[C@@]12CO[CH2:2][C@:3]1(F)[N:1]2C (rearrangement): broken N1–H4; formed N1–C3, C2–H4; Ea = 345 ± 3 kJ/mol

C[NH:1][C:2]1(C)COC=[C:3]1F → C/[N:1]=[C:2](/C)CO/C=[CH:3]/F (rearrangement): broken N1–H4, C2–C3; formed C3–H4; Ea = 361 ± 3 kJ/mol